Computed reactant, transition state and product (gas phase, no zero-point energy; ±2 kJ/mol)

C=CC12C=CC[BH-]1[NH2+]2 → C=CC1=CCCBN1

18
reactant, positions in Å
C -0.22 -0.35 2.78
C -0.28 -0.91 1.57
C -0.03 -0.28 0.27
N 0.36 1.18 0.29
B -0.93 0.75 -0.57
C -0.52 0.49 -2.10
C 0.56 -0.56 -2.00
C 0.79 -0.99 -0.75
H 0.07 0.68 2.94
H -0.46 -0.92 3.67
H -0.58 -1.95 1.50
H 1.26 1.38 -0.11
H 0.19 1.66 1.17
H -1.94 1.23 -0.17
H -1.37 0.12 -2.69
H -0.17 1.38 -2.62
H 1.11 -0.92 -2.86
H 1.52 -1.75 -0.49

18
transition state, 167 kJ/mol above the reactant
C -0.45 -0.33 2.81
C -0.07 -1.01 1.72
C 0.17 -0.47 0.41
N 0.33 0.97 0.22
B -0.88 1.10 -0.61
C -0.46 0.65 -2.05
C 0.78 -0.22 -1.83
C 0.62 -1.10 -0.74
H -0.68 0.73 2.78
H -0.55 -0.82 3.76
H 0.09 -2.08 1.80
H 1.17 0.83 -0.71
H 0.44 1.47 1.10
H -1.89 1.56 -0.18
H -1.23 0.12 -2.60
H -0.24 1.56 -2.62
H 1.32 -0.55 -2.71
H 0.89 -2.15 -0.73

18
product, -146 kJ/mol relative to the reactant
C -0.37 -0.70 2.95
C 0.17 -1.11 1.79
C 0.18 -0.38 0.54
N -0.36 0.93 0.51
B -0.71 1.59 -0.67
C -0.45 0.82 -2.01
C 0.72 -0.16 -1.88
C 0.68 -0.92 -0.59
H -0.89 0.24 3.06
H -0.32 -1.33 3.83
H 0.66 -2.08 1.75
H 1.66 0.40 -1.93
H -0.53 1.34 1.41
H -1.22 2.66 -0.58
H -1.37 0.25 -2.23
H -0.31 1.49 -2.86
H 0.75 -0.86 -2.72
H 1.08 -1.92 -0.54

Bond lengths, start to saddle to product (Å; atoms in order): C3-B5 1.60, 2.15, 2.47; N4-H12 1.01, 1.26, 3.22; C7-H12 2.79, 1.59, 1.10